Calculated reaction energies (electronic energies, gas phase; products apart; closed-shell steps only; from a machine-learned potential, ±0.6 kcal/mol)

product, reaction energy (kcal/mol)

CC1(F)COC(=O)O1
CC(=O)COC(=O)F	9.5
C=C1COC(=O)O1.F	22.1  (loss of hydrogen fluoride)
Cc1coc(=O)o1.F	17.9  (loss of hydrogen fluoride)
C=C(F)COC(=O)O	17.5
CC1(F)CO1.O=C=O	19.0  (loss of carbon dioxide)
CC(F)(C=O)OC=O	20.3